Computed reactions and their energies (electronic energies, gas phase; relative to separate molecules; closed-shell steps only)

Start: C=CONSC.NCN=C=C=S

| product | reaction energy (kJ/mol) |
|---|---|
| CSNOC(C)NCN=C=C=S | -85 ± 9 |


Start: Br[C@H]1[C@H]2C=C[C@@H]12

| product | reaction energy (kJ/mol) |
|---|---|
| BrC1C=CC=C1 | -197 ± 2 |
| Br/C=C1/C=CC1 | -83 ± 2 |